Calculated reaction path (gas phase, no zero-point energy; ±0.7 kcal/mol)

C=NCC(O)/C(C=O)=N\C → C=NC.CN=C(C=O)C=O

20
reactant, positions in Å
C 2.47 -2.02 -0.81
N 1.38 -1.47 -1.17
C 0.48 -1.07 -0.11
C 0.18 0.42 -0.28
O 1.36 1.20 -0.20
C -0.75 0.92 0.79
C -0.25 1.03 2.20
O 0.73 0.46 2.63
N -1.97 1.24 0.67
C -2.62 1.13 -0.63
H 2.73 -2.21 0.23
H 3.18 -2.33 -1.58
H -0.45 -1.63 -0.23
H 0.89 -1.25 0.89
H -0.29 0.55 -1.26
H 1.98 0.84 -0.84
H -0.91 1.64 2.84
H -3.67 1.40 -0.52
H -2.57 0.11 -1.03
H -2.16 1.80 -1.36

20
transition state, 47.9 kcal/mol above the reactant
C 2.41 -1.36 -0.59
N 1.18 -1.70 -1.06
C 0.18 -1.47 -0.23
C 0.23 0.57 -0.47
O 1.45 0.95 -0.45
C -0.61 0.88 0.72
C -0.00 0.86 2.09
O 0.99 0.24 2.39
N -1.85 1.21 0.71
C -2.59 1.22 -0.54
H 2.60 -1.46 0.48
H 3.24 -1.59 -1.24
H -0.81 -1.70 -0.58
H 0.35 -1.46 0.84
H -0.29 0.56 -1.44
H 2.20 -0.09 -0.63
H -0.59 1.43 2.83
H -3.62 1.48 -0.33
H -2.57 0.24 -1.02
H -2.17 1.95 -1.24

20
product, 13.5 kcal/mol relative to the reactant
C 2.18 -1.40 0.26
N 0.74 -1.34 0.17
C 0.08 -2.26 0.74
C 0.42 1.19 -0.97
O 1.44 1.84 -1.02
C -0.55 1.31 0.17
C -0.03 1.41 1.57
O 1.12 1.28 1.90
N -1.82 1.33 0.07
C -2.45 1.23 -1.24
H 2.54 -2.28 0.80
H 2.59 -1.40 -0.75
H -1.01 -2.24 0.71
H 0.56 -3.09 1.26
H 0.14 0.50 -1.78
H 2.53 -0.49 0.75
H -0.84 1.59 2.30
H -3.37 1.81 -1.22
H -2.72 0.18 -1.41
H -1.83 1.57 -2.07

Bond lengths, start to saddle to product (Å; atoms in order): C3-C4 1.53, 2.06, 3.87; O5-H16 0.96, 1.30, 3.12; C1-H16 2.90, 1.29, 1.09